Isomers, calculated energies in eV (gas phase, no zero-point energy; best shapes found; ±0.02 eV)

C[C@H]1CC(=O)N[C@@H]1N < CC(C)/C=N\C(N)=O < CC(C)C(=O)/N=C/N < CC(C)C(N)N=C=O < CC(C)C1NC(=O)N1
0.00, 0.46, 0.48, 0.53, 0.71

CC(O)(P)C(N)=O < C/C(O)=C(/N)OP < CC(O)C(=[NH2+])O[PH-] < C/C(O)=C(\[O-])[NH2+]P
0.00, 0.88, 1.58, 2.09

CN(C=O)CCl < CO/C=N/CCl < C/N=C/OCCl < CN1[C@H](O)[C@H]1Cl < C=[N+](C)C([O-])Cl
0.00, 0.81, 0.82, 1.51, 1.58

CC1CN=COC1 < C/C=C\N(C)C=O < C=CCN(C)C=O < CN1C=CCC1O < CN1CC=CC1O < C=CCO/C=N/C < C=CCO/C=N\C < CN1CC1CC=O
0.00, 0.11, 0.20, 0.35, 0.49, 0.96, 1.12, 1.26

C/C(N=C=S)=C(/C=C=N)CF < CC1=C(CF)C(=C=N)SC=N1 < C/C(=N/C=S)C(=C=C=N)CF
0.00, 0.22, 1.51

COCn1ccc(=O)cc1 < C=CN(C=C=C=O)COC < CO/C=[N+]1\C=CC([O-])=CC1
0.00, 2.13, 2.68